Computed reactions, easiest found (gas phase, no zero-point energy; relative to separate molecules; ±0.8 kcal/mol)

# C=CC(=C)OC.CC(=N)C(N)=O

| product | barrier (kcal/mol) | reaction energy (kcal/mol) | kind |
|---|---|---|---|
| COC1=CCC(C)(C(N)=O)NC1 | 29.0 | -25.6 | [4+2] cycloaddition |
| C=CC(C)(NC(=C)C(N)=O)OC | 41.1 | -11.5 | addition |

# C=CC(=C)OC.CC(=N)C=O

| product | barrier (kcal/mol) | reaction energy (kcal/mol) | kind |
|---|---|---|---|
| COC1=CCNC(C)(C=O)C1 | 20.3 | -28.9 | [4+2] cycloaddition |
| C=C(OC)C1COC=C(C)N1 | 37.1 | -17.3 | [4+2] cycloaddition |
| C=CC(C)(NC(=C)C=O)OC | 40.9 | -8.7 | addition |
| C=C=C(CC(C)(N)C=O)OC | 41.8 | -1.1 | addition |

# C=CC(=C)OC.CS(=O)CC=N

| product | barrier (kcal/mol) | reaction energy (kcal/mol) | kind |
|---|---|---|---|
| COC1=CCC(CS(C)=O)NC1 | 29.5 | -33.2 | [4+2] cycloaddition |
| C/C=C(\CC(=N)CS(C)=O)OC | 45.1 | -26.8 | addition |

# C=CC(=C)OC.COCC=N

| product | barrier (kcal/mol) | reaction energy (kcal/mol) | kind |
|---|---|---|---|
| COCC1CC=C(OC)CN1 | 28.6 | -33.0 | [4+2] cycloaddition |
| C=C(OC)C(C)N/C=C/OC | 37.4 | -16.4 | addition |
| C=CC(C)(N/C=C/OC)OC | 38.2 | -12.5 | addition |

# C=CN(C)C.N=CCC1CC1

| product | barrier (kcal/mol) | reaction energy (kcal/mol) | kind |
|---|---|---|---|
| CC(N/C=C/C1CC1)N(C)C | 32.7 | -14.8 | addition |

# C=CN(C)C.N=CCS

| product | barrier (kcal/mol) | reaction energy (kcal/mol) | kind |
|---|---|---|---|
| CC(/N=C/CS)N(C)C | 43.9 | -18.7 | addition |
| C/N=C/CC(CS)NC | 76.7 | -21.7 |  |